Computed reactions, easiest found (gas phase, electronic energies; relative to separate molecules; products apart, ions in contact; from a machine-learned potential)

# COC1=NC1F.NC(=O)CC=S

| product | barrier (kJ/mol) | reaction energy (kJ/mol) |
|---|---|---|
| COC1(SCCC(N)=O)N=C1F | 127 ± 4 | -63 ± 4 |
| COC1=C(F)N1SCCC(N)=O | 182 ± 4 | 159 ± 4 |
| CO/C(=N/CF)NC(=O)CC=S | 319 ± 4 | -176 ± 4 |


# N#CSN=N

| product | barrier (kJ/mol) | reaction energy (kJ/mol) |
|---|---|---|
| N#CS.N#N | 71 ± 2 | -249 ± 2 |
| N=NN=C=S | 117 ± 9 | 23 ± 1 |
| N#C[S-].N#[NH+] | 126 ± 9 | 39 ± 2 |
| N#CNN=S | 152 ± 1 | 32 ± 2 |


# C=CC(=N)CF.CNC(F)N=O

| product | barrier (kJ/mol) | reaction energy (kJ/mol) |
|---|---|---|
| C=CC(N)(CF)O/N=C(/F)NC | 116 ± 4 | -137 ± 4 |
| CN/C(F)=N\OC(C)C(=N)CF | 134 ± 4 | -143 ± 4 |
| CN/C(F)=N\OCCC(=N)CF | 151 ± 4 | -154 ± 4 |
| CN(CCC(=N)CF)C(F)N=O | 230 ± 4 | -32 ± 4 |


# C/C(F)=C(\N)CCl

| product | barrier (kJ/mol) | reaction energy (kJ/mol) |
|---|---|---|
| C=C(N)C(C)(F)Cl | 205 ± 9 | -16 ± 2 |
| C=C(N)C(=C)F.Cl | 218 ± 2 | 65 ± 2 |
| CC(F)C(=N)CCl | 280 ± 2 | -13 ± 2 |
| C=C(F)C(=N)CCl.[H][H] | 291 ± 2 | 140 ± 2 |
| C=C=C(N)CCl.F | 305 ± 2 | 113 ± 2 |
| C[C@]1(F)N[C@@H]1CCl | 334 ± 9 | 43 ± 2 |
| C=C(F)/C(N)=C/Cl.[H][H] | 356 ± 2 | 136 ± 2 |
| CC1=C(N)C1Cl.F | 395 ± 2 | 145 ± 2 |
| CC(F)=C=N.CCl | 487 ± 2 | 161 ± 2 |